Easiest reactions found, calculated (gas phase, no zero-point energy; relative to separate molecules; products apart, ions in contact; closed-shell steps only)

{"reactant": "FC1(Cl)CN1.N#CN1OO1", "reactions_kcal_mol": [{"product": "N=C(N1OO1)N1CC1(F)Cl", "barrier": 44.9, "reaction_energy": -26.4, "error": 0.8, "type": "addition"}]}
{"reactant": "CC1CCOCN(O)C1", "reactions_kcal_mol": [{"product": "CC1CCOC=NC1.O", "barrier": 59.5, "reaction_energy": -28.9, "error": 0.6, "type": "loss of water"}, {"product": "CC1C=NCOCC1.O", "barrier": 60.6, "reaction_energy": -22.7, "error": 0.6, "type": "loss of water"}, {"product": "C=CC(C)CN(O)CO", "barrier": 71.9, "reaction_energy": 7.0, "error": 0.6}, {"product": "CC1CCOCN1CO", "barrier": 87.2, "reaction_energy": -31.6, "error": 0.7}, {"product": "COCCC(C)CN=O", "barrier": 105.7, "reaction_energy": 20.7, "error": 0.6}]}
{"reactant": "CCN(C)C(C)SC", "reactions_kcal_mol": [{"product": "C/C=[N+](\\C)CC.C[S-]", "barrier": 43.7, "reaction_energy": 39.6, "error": 0.6, "type": "dissociation"}, {"product": "C=CSC.CCNC", "barrier": 68.9, "reaction_energy": 19.1, "error": 0.6}]}
{"reactant": "CCC1(F)CNCS1", "reactions_kcal_mol": [{"product": "C=NCC(=S)CC.F", "barrier": 46.4, "reaction_energy": 30.0, "error": 0.6, "type": "loss of hydrogen fluoride"}, {"product": "C=NCC(F)(S)CC", "barrier": 46.4, "reaction_energy": 16.9, "error": 0.6}, {"product": "C/C=C1/CNCS1.F", "barrier": 61.1, "reaction_energy": 14.2, "error": 0.6, "type": "loss of hydrogen fluoride"}, {"product": "C/C=C(/F)CNCS", "barrier": 77.7, "reaction_energy": 23.0, "error": 2.1}, {"product": "CC/C(F)=C/NCS", "barrier": 78.4, "reaction_energy": 18.4, "error": 0.6}, {"product": "CCC(F)CNC=S", "barrier": 79.0, "reaction_energy": 0.9, "error": 2.1}, {"product": "C=NC.CCC(F)=S", "barrier": 101.5, "reaction_energy": 35.3, "error": 0.6}]}
{"reactant": "C[C@@H]1C[C@@H](Cl)C=C(F)C1=S", "reactions_kcal_mol": [{"product": "CC1CC=CC(F)=C1SCl", "barrier": 47.4, "reaction_energy": 6.9, "error": 0.7, "type": "[1,5] shift of a group"}, {"product": "CC1C=CC=C(F)C1=S.Cl", "barrier": 53.3, "reaction_energy": 14.0, "error": 0.7, "type": "loss of hydrogen chloride"}, {"product": "CC1CC=C=C(F)C1=S.Cl", "barrier": 63.3, "reaction_energy": 60.8, "error": 2.2, "type": "loss of hydrogen chloride"}, {"product": "CC1=C(S)C(F)=CC(Cl)C1", "barrier": 64.4, "reaction_energy": 2.7, "error": 0.7, "type": "[1,3] hydrogen shift"}, {"product": "CC1CC(Cl)=CC(F)=C1S", "barrier": 64.8, "reaction_energy": 1.6, "error": 0.7, "type": "[1,5] hydrogen shift"}, {"product": "F[C@@]12C[C@H](Cl)C[C@@H](C1)C2=S", "barrier": 67.2, "reaction_energy": 10.5, "error": 2.1}]}
{"reactant": "C/C=C/[C@@H](N)[C@H](CC)CN", "reactions_kcal_mol": [{"product": "C=CC.CCC(C=N)CN", "barrier": 79.4, "reaction_energy": 19.5, "error": 2.1, "type": "loss of propene"}, {"product": "CC[C@@H]1[C@@H](C)[C@H](CN)[C@@H]1N", "barrier": 101.5, "reaction_energy": 1.3, "error": 0.7}, {"product": "C=CC.CC/C(=C\\N)CN", "barrier": 103.2, "reaction_energy": 20.0, "error": 0.7, "type": "loss of propene"}]}